Reactions found by calculation (gas phase, electronic energies; reactants and products apart; closed-shell steps only; from a machine-learned potential)

CC[C:1]#C[S:2][CH:3](Cl)[CH3:4]>>CC[CH:1]=C=[S:2].Cl[CH:3]=[CH2:4]
broken S2–C3, C4–H5; formed C1–H5
energy change +58 ± 2 kJ/mol   barrier 189 ± 2 kJ/mol

CCC#CS[CH:1]([CH3:2])[Cl:3]>>CCC#CS[CH:1]=[CH2:2].[ClH:3]
broken C1–Cl3, C2–H4; formed Cl3–H4
energy change +82 ± 2 kJ/mol   barrier 204 ± 2 kJ/mol


BCCCC(Cl)[P:1]1N[CH2:2]1>>BCCCC(Cl)/[P:1]=[NH+]\[CH2-:2]
broken P1–C2
energy change +60 ± 3 kJ/mol   barrier 144 ± 3 kJ/mol

BCC[CH2:1][CH:2](P1CN1)[Cl:3]>>BCC/[CH:1]=[CH:2]\P1CN1.[ClH:3]
broken C1–H4, C2–Cl3; formed Cl3–H4
energy change +74 ± 3 kJ/mol   barrier 229 ± 3 kJ/mol

BCCC[CH:1](Cl)[P:2]1C[NH:3]1>>BCCC/[C:1](Cl)=[P:2]\C[NH2:3]
broken C1–H4, P2–N3; formed N3–H4
energy change +16 ± 3 kJ/mol   barrier 237 ± 3 kJ/mol

BCC[CH2:1][CH:2](P1CN1)[Cl:3]>>BCC/[CH:1]=[CH:2]/P1CN1.[ClH:3]
broken C1–H4, C2–Cl3; formed Cl3–H4
energy change +70 ± 3 kJ/mol   barrier 238 ± 3 kJ/mol

BCCC[CH:1](Cl)[P:2]1C[NH:3]1>>BCCC[CH2:1]Cl.C1[P:2]=[N:3]1
broken C1–P2, N3–H4; formed C1–H4
energy change +131 ± 3 kJ/mol   barrier 283 ± 9 kJ/mol


C[C@H](CO)/[C:1](C)=[C:2](/O)[C@@H](C)[SH:3]>>C[C@H](CO)[C@H:1](C)[C@:2]1(O)[C@@H](C)[S:3]1
broken S3–H4; formed C1–H4, C2–S3
energy change -8 ± 3 kJ/mol   barrier 184 ± 3 kJ/mol

C[C@H](CO)/[C:1](C)=[C:2](/O)[C@@H](C)[SH:3]>>C[C@H](CO)[C@@H:1](C)[C@@:2]1(O)[C@@H](C)[S:3]1
broken S3–H4; formed C1–H4, C2–S3
energy change +2 ± 3 kJ/mol   barrier 197 ± 3 kJ/mol

C[C@H](CO)/[C:1](C)=C(\[C@@H](C)S)[OH:2]>>C[C@H](CO)[C@H:1](C)C([C@@H](C)S)=[O:2]
broken O2–H3; formed C1–H3
energy change -49 ± 3 kJ/mol   barrier 265 ± 3 kJ/mol

C/C(=C(\O)[C@@H](C)S)[C@H:1](C)[CH2:2][OH:3]>>C/C(=C(\O)C(C)S)[C:1](C)=[CH2:2].[OH2:3]
broken C1–H4, C2–O3; formed O3–H4
energy change +29 ± 3 kJ/mol   barrier 295 ± 3 kJ/mol

C/C([C@H](C)CO)=[C:1](\[OH:2])[C@@H:3](C)S>>CC(C(C)CO)=[C:1]=[C:3](C)S.[OH2:2]
broken C1–O2, C3–H4; formed O2–H4
energy change +104 ± 3 kJ/mol   barrier 323 ± 3 kJ/mol

C/C([C@H](C)CO)=[C:1](\[OH:2])[C@@H:3](C)S>>CC(C(C)CO)=[C:1]=[O:2].C[CH2:3]S
broken C1–C3, O2–H4; formed C3–H4
energy change +75 ± 3 kJ/mol   barrier 404 ± 3 kJ/mol


CC(=O)N=[S:2].CSSN[CH3:1]>>CSSN[CH2:1][SH+:2]/N=C(/C)[O-]
broken C1–H3; formed C1–S2, H3–S2
energy change -88 ± 9 kJ/mol   barrier 57 ± 9 kJ/mol

CC(N=[S:3])=[O:2].CSSN[CH3:1]>>CSSN[CH2:1][S:3]/N=C(/C)[OH:2]
broken C1–H4; formed C1–S3, H4–O2
energy change -180 ± 9 kJ/mol   barrier 97 ± 9 kJ/mol

CSS[NH:1]C.C[C:2](N=S)=[O:3]>>CSS[N:1](C)[C:2](C)(N=S)[OH:3]
broken N1–H4; formed N1–C2, H4–O3
energy change -55 ± 9 kJ/mol   barrier 128 ± 9 kJ/mol


CCC(=O)[O:1][N:2](C)[P:3](C)C>>CCC(=O)[O:1][P:3](C)(C)=[N:2]C
broken O1–N2; formed O1–P3
energy change -202 ± 3 kJ/mol   barrier 160 ± 3 kJ/mol

CCC(=[O:1])[O:2][N:3](P(C)C)[CH3:4]>>CCC([OH:1])=[O:2].CP(C)[N:3]=[CH2:4]
broken O2–N3, C4–H5; formed O1–H5
energy change -88 ± 3 kJ/mol   barrier 169 ± 3 kJ/mol

CN(OC([CH2:1]C)=[O:2])P(C)C>>CN(O/C(=[CH:1]\C)[OH:2])P(C)C
broken C1–H3; formed O2–H3
energy change +105 ± 3 kJ/mol   barrier 320 ± 3 kJ/mol

CN(P(C)C)[O:3][C:2](=O)[CH2:1]C>>CN(P(C)C)[OH:3].C[CH:1]=[C:2]=O
broken C1–H4, C2–O3; formed O3–H4
energy change +164 ± 3 kJ/mol   barrier 331 ± 3 kJ/mol


C=[N:3]CCNC.O=C1[C@H:1]2O[C@@H:2]12>>C=[N+:3](CCNC)[C:1]1=C([O-])[CH2:2]O1
broken C1–C2, C1–H4; formed C1–N3, C2–H4
energy change -196 ± 3 kJ/mol   barrier 226 ± 3 kJ/mol


Br[C@H]1CC[C@@H]1[S:3][CH2:2][SH:1]>>Br[C@H]1CC[C@@H]1[SH:3].[S:1]=[CH2:2]
broken S1–H4, C2–S3; formed S3–H4
energy change +111 ± 2 kJ/mol   barrier 186 ± 2 kJ/mol

SCS[C@H:1]1CC[C@@H:2]1[Br:3]>>SCS[C:1]1=[CH:2]CC1.[BrH:3]
broken C1–H4, C2–Br3; formed Br3–H4
energy change +102 ± 2 kJ/mol   barrier 248 ± 3 kJ/mol

SCS[C@H]1C[CH2:1][C@@H:2]1[Br:3]>>SCSC1C[CH:1]=[CH:2]1.[BrH:3]
broken C1–H4, C2–Br3; formed Br3–H4
energy change +115 ± 2 kJ/mol   barrier 264 ± 2 kJ/mol

SCS[C@H:1]1[CH2:2]C[C@@H:3]1Br>>SCS/[CH:1]=[CH:2]/C[CH2:3]Br
broken C1–C3, C2–H4; formed C3–H4
energy change -2 ± 2 kJ/mol   barrier 318 ± 2 kJ/mol


CC(CF)([CH:2]=[CH2:1])[OH:3]>>C[C@]1(CF)[C@H:2]([CH3:1])[O:3]1
broken O3–H4; formed C1–H4, C2–O3
energy change +35 ± 2 kJ/mol   barrier 302 ± 2 kJ/mol

CC(CF)([CH:2]=[CH2:1])[OH:3]>>C[C@]1(CF)[C@@H:2]([CH3:1])[O:3]1
broken O3–H4; formed C1–H4, C2–O3
energy change +36 ± 2 kJ/mol   barrier 303 ± 2 kJ/mol

C=C[C:1](C)([OH:2])[CH2:3]F>>C=C/[C:1](C)=[CH:3]/F.[OH2:2]
broken C1–O2, C3–H4; formed O2–H4
energy change +43 ± 2 kJ/mol   barrier 306 ± 2 kJ/mol

C=[CH:1][C:2](C)(CF)[OH:3]>>C=[C:1]=[C:2](C)CF.[OH2:3]
broken C1–H4, C2–O3; formed O3–H4
energy change +107 ± 2 kJ/mol   barrier 332 ± 2 kJ/mol

C=[CH:1][C:2](C)(CF)[OH:3]>>C=[CH2:1].C[C:2](CF)=[O:3]
broken C1–C2, O3–H4; formed C1–H4
energy change +62 ± 2 kJ/mol   barrier 366 ± 2 kJ/mol

C=C[C:1](CF)([CH3:2])[OH:3]>>C=C[C:1](CF)=[O:3].[CH4:2]
broken C1–C2, O3–H4; formed C2–H4
energy change +46 ± 2 kJ/mol   barrier 377 ± 2 kJ/mol


C/[CH:1]=C(\N)N=[C:2](C)C>>C[CH:1]1C(N)=N[C:2]1(C)C
formed C1–C2
energy change -10 ± 2 kJ/mol   barrier 140 ± 2 kJ/mol

CC(=N/C(N)=[CH:1]/C)[CH3:2]>>CC(/N=C(/N)[CH2:1]C)=[CH2:2]
broken C2–H3; formed C1–H3
energy change -19 ± 2 kJ/mol   barrier 212 ± 2 kJ/mol


C=NCC[C:1](OC=N)([CH3:2])[Br:3]>>C=NCC[C:1](OC=N)=[CH2:2].[BrH:3]
broken C1–Br3, C2–H4; formed Br3–H4
energy change +86 ± 3 kJ/mol   barrier 143 ± 3 kJ/mol

C=NCC[C:1](Br)([CH3:2])[O:3]C=[NH:4]>>C(=[O:3])[NH2:4].C=NCC[C:1](Br)=[CH2:2]
broken C1–O3, C2–H5; formed N4–H5
energy change +10 ± 3 kJ/mol   barrier 198 ± 3 kJ/mol

C=NCC[C:1](C)([Br:2])[O:3][CH:4]=N>>C=NCC[C:1](C)=[O:3].N=[CH:4][Br:2]
broken C1–Br2, O3–C4; formed Br2–C4
energy change +37 ± 3 kJ/mol   barrier 203 ± 3 kJ/mol

C=NCC[C:1](C)([Br:2])[O:3][CH:4]=[NH:5]>>C=NCC[C:1](C)=[O:3].[Br:2][N:5]=[CH2:4]
broken C1–Br2, O3–C4, N5–H6; formed Br2–N5, C4–H6
energy change +127 ± 3 kJ/mol   barrier 374 ± 9 kJ/mol


CC/C=N/N[NH2:3].C[C@@H:1]1[C@H](O)[S:2]1>>CC/C=N/N[NH:3][C@H:1](C)[C@H](O)[SH:2]
broken C1–S2, N3–H4; formed C1–N3, S2–H4
energy change -78 ± 3 kJ/mol   barrier 190 ± 3 kJ/mol


CC1C[C:3]2=[N:4]NN=C12.SC/[CH:2]=C\[SH:1]>>C[C@H]1C[C@:3]2([C@@H:2](C=[S:1])CS)C1=NN[NH:4]2
broken S1–H5; formed C2–C3, H5–N4
energy change +7 ± 4 kJ/mol   barrier 120 ± 4 kJ/mol

CC1CC2=N[NH:3]N=C21.SC/[CH:2]=[CH:1]\S>>CC1CC2=N[N:3]([CH:2](CS)[CH2:1]S)N=C21
broken N3–H4; formed C1–H4, C2–N3
energy change -100 ± 4 kJ/mol   barrier 250 ± 4 kJ/mol